Lowest calculated barriers found (gas phase, electronic energies; products apart; machine-learned potential, ±0.4 kcal/mol)

reaction, reaction energy, barrier (kcal/mol)
CC1(C)OC=C=CC1C=O>>C#CC=O.CC(C)=CC=O  2.4  34.1
CC1(C)OC=C=CC1C=O>>CC1(C)OC#C[C@@H]2[C@H](O)[C@@H]21  38.1  57.6
CC1(C)OC=C=CC1C=O>>C#C/C=C(/C=O)C(C)(C)O  -19.6  76.1